Isomers by computed energy, kcal/mol (gas phase, no zero-point energy; best shapes found; from a machine-learned potential, ±0.6 kcal/mol)

isomer,energy
C=CC(=C)B1OC1C,0.0
C=CC(=C)[BH-](C)C#[O+],6.1
C=C1BC(=C)OCC1,11.7
C=C1BC(=C)C(C)O1,12.3
C=CC(=C)BC(C)=O,18.1
C=C=CCC1(C)BO1,23.5
CC(=O)BC1=CCC1,26.4